Lowest calculated barriers found (electronic energies, gas phase; products apart; machine-learned potential, ±1.8 kJ/mol)

Reactions of C=NCC(N)=O
- C=NCC(=N)O: ΔE +53 kJ/mol, barrier 199 kJ/mol
- C#N.C=C(N)O: ΔE +105 kJ/mol, barrier 260 kJ/mol
- C=N/C=C(\N)O: ΔE +74 kJ/mol, barrier 264 kJ/mol
- C=NC.N=C=O: ΔE +76 kJ/mol, barrier 281 kJ/mol
- NC1C=NCO1: ΔE +49 kJ/mol, barrier 291 kJ/mol